Computed reactions, easiest found (gas phase, no zero-point energy; products apart, ions in contact)

reaction, barrier, reaction energy (eV)
C=CCC(=O)[S+](C)COC -> C=CC[S+](C)COC.[C-]#[O+] | 2.08 ± 0.03 | -0.11 ± 0.03
C=CCC(=O)[S+](C)COC -> C.C=CCC(=O)[S+](C)C=O | 3.81 ± 0.03 | 0.18 ± 0.03
CCO/C(N)=N\CCN -> CCO.N=C=NCCN | 2.36 ± 0.03 | 0.89 ± 0.03
CCO/C(N)=N\CCN -> CC.NC/C=N\C(N)=O | 2.78 ± 0.03 | -0.25 ± 0.03
CCO/C(N)=N\CCN -> C=N.CCO/C(N)=N\C | 4.49 ± 0.03 | 1.01 ± 0.03
OC1NC=N[SiH2]1 -> N=CN[SiH2]C=O | 2.19 ± 0.02 | 0.13 ± 0.02
OC1NC=N[SiH2]1 -> N/C=N\[SiH2]C=O | 2.22 ± 0.02 | 0.10 ± 0.02
OC1NC=N[SiH2]1 -> C1=NC=N[SiH2]1.O | 2.39 ± 0.02 | 0.76 ± 0.02
OC1NC=N[SiH2]1 -> O.c1n[siH]c[nH]1 | 2.72 ± 0.02 | 0.93 ± 0.02
CC(C)(C)C(C=[OH+])c1cccs1 -> CC(C)(C)C(O)/C=C1/C=CC=[S+]1 | 0.65 ± 0.04 | -0.31 ± 0.04
CC(C)(C)C(C=[OH+])c1cccs1 -> C.CC(C)(C=C=[OH+])c1cccs1 | 3.84 ± 0.04 | 2.08 ± 0.04